Isomers, calculated energies in eV (gas phase, electronic energies; best shapes found; ±0.02 eV)

| isomer | energy |
|---|---|
| CC1C(=N)CCC1=N | 0.00 |
| CC1=C(N)CC=C1N | 0.02 |
| CC1C(=N)CC=C1N | 0.03 |
| C/C=C(/N)C(C)C#N | 0.21 |
| C[C@H]1C(=N)[C@@H]2C[C@]12N | 1.46 |

| isomer | energy |
|---|---|
| N[C@H]1O[SiH2]C[C@H]1CO | 0.00 |
| N[C@H]1O[SiH2]C[C@@H]1CO | 0.07 |
| NC(=O)C(CO)C[SiH3] | 0.83 |
| N=C(O)C(CO)C[SiH3] | 1.41 |
| N[C@]1(O)OC[C@H]1C[SiH3] | 1.90 |

| isomer | energy |
|---|---|
| COC[C@H]1CO[C@](C)(O)C1 | 0.00 |
| COCC(CO)CC(C)=O | 0.20 |
| COCC(/C=C(/C)O)CO | 0.61 |

| isomer | energy |
|---|---|
| CP=C=C(F)CC=S | 0.00 |
| C=CSP(C)C#CF | 0.23 |
| CP(C#CF)CC=S | 0.49 |
| C=C1SP(C)#CC1F | 0.68 |

| isomer | energy |
|---|---|
| CS(=O)(=O)C(CO)CC=O | 0.00 |
| C=S1(=O)OC(O)CC1CO | 1.74 |
| CS(=O)(O)=C(CO)CC=O | 1.95 |
| CS1(=O)=C(CO)CC(O)O1 | 1.97 |
| C=S(=O)(O)C(CO)CC=O | 2.07 |
| CS1(=O)(O)OCC1CC=O | 2.21 |

| isomer | energy |
|---|---|
| COCc1cccc(CO)c1 | 0.00 |
| COCC1=CC2(CC=C1)CO2 | 1.81 |
| COCC1=C=C(CO)CC=C1 | 3.20 |